Computed reactions, easiest found (electronic energies, gas phase; products apart; from a machine-learned potential)

**C[C@@H]1S[C@@H]2OCC[C@]12Br**
  BrC1=COCC1.CC=S   barrier 54.9 ± 0.6 kcal/mol   energy change 33.8 ± 0.7 kcal/mol
  C=C[C@@]1(Br)CCO[C@H]1S   barrier 61.2 ± 2.1 kcal/mol   energy change 10.2 ± 0.6 kcal/mol
  C=C[C@]1(Br)[C@H](C)S[C@@H]1O   barrier 82.2 ± 0.6 kcal/mol   energy change 11.6 ± 0.6 kcal/mol
  CCC1(Br)CCOC1=S   barrier 108.6 ± 2.1 kcal/mol   energy change -8.9 ± 0.6 kcal/mol

* * *

**CCC(C)(F)OCCl**
  C/C=C(/C)OCCl.F   barrier 54.0 ± 0.6 kcal/mol   energy change 24.7 ± 0.6 kcal/mol
  C=C(CC)OCCl.F   barrier 54.2 ± 0.6 kcal/mol   energy change 22.6 ± 0.6 kcal/mol
  C/C=C(/C)F.OCCl   barrier 69.0 ± 0.6 kcal/mol   energy change 22.9 ± 0.6 kcal/mol
  C/C=C(\C)F.OCCl   barrier 70.4 ± 0.6 kcal/mol   energy change 24.1 ± 0.6 kcal/mol
  C=C(F)CC.OCCl   barrier 73.7 ± 0.6 kcal/mol   energy change 24.9 ± 0.6 kcal/mol
  CCC(C)=O.FCCl   barrier 83.2 ± 0.6 kcal/mol   energy change 13.3 ± 0.6 kcal/mol
  C=C.CC(=O)F.CCl   barrier 95.3 ± 0.6 kcal/mol   energy change 23.9 ± 0.6 kcal/mol

* * *

**ClC1=C2CC=C2CC1**
  C=CC1=C=C(Cl)CC1   barrier 45.7 ± 0.6 kcal/mol   energy change 30.8 ± 0.6 kcal/mol
  Cl[C@@]12CCC3=C[C@@H]1[C@H]32   barrier 73.9 ± 0.6 kcal/mol   energy change 31.2 ± 0.6 kcal/mol
  ClC1=CCC2=C1CC2   barrier 74.3 ± 0.6 kcal/mol   energy change -3.1 ± 0.6 kcal/mol
  ClC1CCC2=CC=C21   barrier 88.2 ± 0.7 kcal/mol   energy change 32.2 ± 0.6 kcal/mol

* * *

**C=C[C@@]1(C)C(=O)[Si@H](O)C=C1C**
  C=CC(C)(C=O)/C(C)=C\[Si-]=[OH+]   barrier 53.5 ± 0.8 kcal/mol   energy change 33.7 ± 0.8 kcal/mol
  C/C=C(C)\C(C)=C/[Si](O)=C=O   barrier 54.8 ± 0.9 kcal/mol   energy change 27.6 ± 0.8 kcal/mol
  C=C[C@@]1(C)C(=O)[Si@@H]2O[C@@H]2[C@H]1C   barrier 78.9 ± 0.8 kcal/mol   energy change 44.5 ± 0.8 kcal/mol

* * *

**CBSC=C=C(O)PC**
  CBS/C=C\C(O)=P\C   barrier 38.1 ± 0.6 kcal/mol   energy change -18.9 ± 0.6 kcal/mol
  CBS/C=C/C(=O)PC   barrier 45.2 ± 0.6 kcal/mol   energy change -24.8 ± 0.6 kcal/mol
  CP/C(O)=C/C1SB1C   barrier 45.6 ± 0.6 kcal/mol   energy change -21.6 ± 0.6 kcal/mol
  C[BH-]1SC=CC(=O)[PH+]1C   barrier 47.0 ± 0.6 kcal/mol   energy change -38.8 ± 0.6 kcal/mol
  C#C/C(O)=P/C.CBS   barrier 49.2 ± 0.6 kcal/mol   energy change 18.3 ± 0.6 kcal/mol
  CBSC=C=C=PC.O   barrier 63.4 ± 0.7 kcal/mol   energy change 11.4 ± 0.6 kcal/mol
  CB/[S+]=C\C1=P(C)=C1[O-].[H][H]   barrier 68.2 ± 0.7 kcal/mol   energy change 25.6 ± 0.6 kcal/mol
  CBS/C=C(\C)C(O)=P   barrier 70.5 ± 0.6 kcal/mol   energy change -20.0 ± 0.6 kcal/mol

* * *

**OC1CC1=C=C(F)Cl**
  C=C(C=O)/C=C(/F)Cl   barrier 23.5 ± 0.6 kcal/mol   energy change -48.9 ± 0.6 kcal/mol
  C=C(C=O)/C=C(\F)Cl   barrier 24.7 ± 0.6 kcal/mol   energy change -49.9 ± 0.6 kcal/mol
  O=CCC#CC(F)Cl   barrier 30.5 ± 0.6 kcal/mol   energy change -29.7 ± 0.6 kcal/mol
  O=CCC=C=C(F)Cl   barrier 43.8 ± 0.6 kcal/mol   energy change -27.0 ± 0.6 kcal/mol